Calculated reaction energies (gas phase, electronic energies; reactants and products apart; ±0.6 kcal/mol)

reaction, reaction energy (kcal/mol)
COC(=O)CCC(=O)S>>COC(=O)CCC(O)=S,+3.5
COC(=O)CCC(=O)S>>COC1(O)CCC(=S)O1,+14.2
COC(=O)CCC(=O)S>>COC1=CCC(O)(S)O1,+32.4
COC(=O)CCC(=O)S>>COC(=O)C/C=C(/O)S,+18.8
COC(=O)CCC(=O)S>>CCC(=O)OC.O=C=S,-6.1
COC(=O)CCC(=O)S>>CO/C(O)=C\CC(=O)S,+28.3
COC(=O)CCC(=O)S>>CO.O=C=CCC(=O)S,+44.7
C=NC1=C(C)C1.CN1OC(=O)N1Cl>>CN1O[C@]2(OCN=C3C[C@@]32C)N1Cl,-9.6
C=NC1=C(C)C1.CN1OC(=O)N1Cl>>CC1C/C1=N/CCN1OC(=O)N1Cl,-35.6
CCC(C)/C(N)=C(/F)NC>>CCC(C)C(=N)[C]NC.F,+38.0
C#CBr.CN(C)C>>C[N+](C)(C)/C=[C-]/Br,+9.5
C#CBr.CN(C)C>>C=C(Br)CN(C)C,-46.6